[3,3] sigmatropic shift, calculated barrier and reaction energy (electronic energies, gas phase; closed-shell steps only; from a machine-learned potential)

barrier, reaction energy in kcal/mol
C/N=N/CN=C=C=O>>C=NN(C)C(=O)C#N  3.6 ± 0.6  -58.1 ± 0.6
N=C(C=O)OSN=C=CCBr>>O=CC(=O)N/C(=C/CBr)N=S  16.6 ± 0.8  -22.3 ± 2.1
N=C/N=C1\SN1C=S>>N=Cn1scnc1=S  17.9 ± 2.1  -41.8 ± 0.6
C=C=C(C)C1=CC1(Br)C(=C)C>>C=C1CC(C)=C(Br)C=C=C1C  28.2 ± 0.8  -33.2 ± 0.8
C=C(N)N(C)SC(=S)N(C)O>>C/N=C(/N)CSC(=S)N(C)O  28.7 ± 0.8  -12.1 ± 0.8
C=CC(O)OC=S>>O=CSC/C=C/O  29.9 ± 0.5  -7.8 ± 0.5
C[BH2-][NH+]=C=NCc1cccs1>>C=C1SC=CC1[NH+]([BH2-]C)C#N  32.7 ± 0.8  +16.9 ± 0.8
CN=C=CC1CC=NNC1>>C=CN1NCC=C/C1=N\C  54.3 ± 0.9  -3.1 ± 0.7
CC1=CC(C)OC1=O>>C/C=C/C1(C)OC1=O  61.6 ± 0.5  +38.1 ± 0.3
C=C1SCC=C1Cl>>C=CC1(Cl)CC1=S  61.6 ± 0.5  +41.9 ± 0.5